Addition, calculated reaction energy (electronic energies, gas phase; relative to separate molecules; closed-shell steps only)

(reaction energy; kJ/mol)
BO.N#Cc1ccc(C=C=O)cc1>>N#Cc1ccc(/C=C\OBO)cc1  -231 ± 4
C#N.CN(C)/C=C/CCl>>C=NC(/C=C\Cl)N(C)C  +17 ± 3
CCC=C=O.S>>CCC(S)C=O  -87 ± 2
Br.O=C=Cc1cccs1>>O=C=CC1(Br)C=CCS1  +18 ± 3
O=C=CC1CC1.O=CO>>O=COC(=O)CC1CC1  -106 ± 2
CC(=O)O/C=C/N(C)C.c1c[nH]cn1>>CC(=O)OCC(N(C)C)n1ccnc1  -87 ± 4
NCC=C=O.S>>NCC(S)C=O  -92 ± 2
O=C=COC(F)(F)F.[SiH4]>>O=CC([SiH3])OC(F)(F)F  -170 ± 3
C=CNP.CC(=O)COP>>CC(O)(C/C=N\P)COP  -47 ± 3
C=C/C=C/OC.O=C=CCF>>CO/C=C/C(C)OC#CCF  +72 ± 3
C/C=C/N(C)C.P>>CC(P)CN(C)C  -84 ± 2
C=C=O.Oc1ccccc1>>C#COC1C=CC(O)=CC1  +216 ± 2
Br.N#CCC=C=O>>N#CC/C=C(/O)Br  -49 ± 2
CN(C)/C=C/CCl.Cl>>CN(C)C(Cl)CCCl  -83 ± 2
O=C=CCF.c1c[nH]cn1>>O=C(CCF)n1ccnc1  -135 ± 3
C=P.CN(C)/C=C/c1ccco1>>C=PC(CN(C)C)c1ccco1  -76 ± 4
CC(=O)O/C=C/N(C)C.CS>>CSC(CN(C)C)OC(C)=O  -85 ± 3
O=C=CS.O=CO>>O=C(C=S)OCO  -38 ± 2
C=CO.CSC=C=O>>C=CO/C(O)=C/SC  -54 ± 2
CC(C)/C=C/N(C)C.F>>CC(C)C(F)CN(C)C  -40 ± 3